Isomers, calculated energies in kJ/mol (gas phase, no zero-point energy; best shapes found; from a machine-learned potential, ±2 kJ/mol)

S=C1CCC(Cl)O1  0
S=C1CC(Cl)CO1  11
O=C(Cl)CCC=S  25
O=CCCC(=S)Cl  49
SC1=CCC(Cl)O1  53
S=C1CC(CCl)O1  70